Calculated start, saddle point and product (electronic energies, gas phase; ±0.7 kcal/mol)

C[C@@H]1C[C@@](O)([C@H](C)F)C1=N → C=CF.CC1CC(O)=C1N

Start (Å)
C 0.30 2.20 -1.85
C 0.04 0.82 -1.29
C -1.29 0.55 -0.52
C -0.50 -0.19 0.59
O -0.77 0.18 1.92
C -0.58 -1.71 0.50
C 0.47 -2.42 1.32
F -0.42 -2.08 -0.84
C 0.75 0.44 -0.00
N 1.79 0.78 0.62
H 0.17 2.95 -1.08
H 1.31 2.28 -2.24
H -0.39 2.42 -2.67
H 0.19 0.04 -2.04
H -2.05 -0.03 -1.04
H -1.71 1.47 -0.12
H 0.05 0.53 2.28
H -1.58 -2.01 0.80
H 0.33 -2.19 2.37
H 0.38 -3.49 1.18
H 1.47 -2.10 1.02
H 2.41 1.35 0.04

Saddle point (Å), 63 kcal/mol above the start
C 0.26 2.16 -1.76
C -0.07 0.79 -1.20
C -1.46 0.68 -0.48
C -0.68 0.22 0.73
O -1.10 0.23 2.03
C -0.45 -1.85 0.49
C 0.76 -2.26 1.04
F -0.62 -2.08 -0.84
C 0.56 0.47 0.15
N 1.74 0.14 0.65
H 0.10 2.93 -1.01
H 1.30 2.21 -2.08
H -0.37 2.39 -2.62
H 0.08 0.01 -1.95
H -2.15 -0.05 -0.91
H -1.96 1.64 -0.35
H -0.32 0.31 2.59
H -1.39 -1.89 1.02
H 0.75 -2.51 2.09
H 1.38 -2.89 0.41
H 1.54 -1.03 0.97
H 2.48 0.16 -0.05

Product (Å), 32 kcal/mol from the start
C 0.24 2.23 -1.82
C -0.17 0.93 -1.16
C -1.56 0.94 -0.43
C -0.77 0.67 0.81
O -1.22 0.46 2.07
C -0.31 -2.53 0.47
C 0.74 -3.13 1.01
F -0.46 -2.44 -0.86
C 0.43 0.64 0.21
N 1.72 0.36 0.71
H 0.11 3.07 -1.13
H 1.28 2.21 -2.13
H -0.37 2.43 -2.71
H -0.08 0.09 -1.86
H -2.23 0.14 -0.74
H -2.08 1.90 -0.46
H -0.44 0.37 2.64
H -1.13 -2.08 1.01
H 0.81 -3.19 2.08
H 1.51 -3.57 0.39
H 1.94 -0.62 0.62
H 2.43 0.90 0.23

Changing bonds at start, saddle and product (Å; atoms numbered as listed): C4–C6 1.52, 2.09, 3.25; C7–H21 1.09, 1.46, 2.81; N10–H21 2.92, 1.23, 1.01


CSC[C@@](N)(Cl)[C@@H](F)SC → CSCC(=N)C(F)SC.Cl (loss of hydrogen chloride)

Start (Å)
C 0.93 -1.69 2.96
S 1.17 0.06 2.58
C 0.10 0.26 1.15
C 0.79 0.15 -0.21
N 1.93 0.99 -0.25
Cl 1.22 -1.63 -0.48
C -0.15 0.56 -1.34
F 0.57 0.64 -2.52
S -1.56 -0.52 -1.52
C -2.63 0.62 -2.42
H -0.12 -1.89 3.11
H 1.34 -2.32 2.19
H 1.46 -1.86 3.90
H -0.73 -0.44 1.21
H -0.31 1.27 1.22
H 2.57 0.76 0.50
H 2.40 0.93 -1.15
H -0.49 1.58 -1.12
H -2.17 0.90 -3.37
H -3.55 0.08 -2.62
H -2.86 1.51 -1.83

Saddle point (Å), 23 kcal/mol above the start
C 0.94 -1.39 3.18
S 1.20 0.28 2.54
C 0.03 0.28 1.16
C 0.67 0.51 -0.16
N 1.90 0.23 -0.37
Cl 1.07 -2.53 -0.10
C -0.15 0.98 -1.32
F 0.70 1.31 -2.37
S -1.32 -0.30 -1.75
C -2.49 0.76 -2.65
H -0.04 -1.47 3.64
H 1.06 -2.11 2.36
H 1.71 -1.54 3.93
H -0.38 -0.73 1.07
H -0.77 1.00 1.31
H 2.40 -0.26 0.37
H 2.27 0.24 -1.31
H -0.69 1.89 -1.04
H -2.01 1.20 -3.52
H -3.29 0.10 -2.98
H -2.91 1.52 -2.00

Product (Å), 8 kcal/mol from the start
C -0.35 -0.49 3.24
S 0.54 0.37 1.94
C 0.40 -0.90 0.66
C 0.85 -0.36 -0.66
N 1.82 -0.90 -1.29
Cl 3.19 -3.41 -0.06
C 0.11 0.84 -1.21
F 0.77 1.30 -2.34
S -1.58 0.39 -1.59
C -2.25 2.05 -1.82
H -1.38 -0.68 2.94
H 0.14 -1.43 3.48
H -0.34 0.15 4.12
H 1.02 -1.76 0.91
H -0.64 -1.20 0.59
H 2.68 -2.35 -0.65
H 2.00 -0.43 -2.17
H 0.12 1.66 -0.49
H -1.71 2.56 -2.61
H -3.28 1.93 -2.12
H -2.20 2.62 -0.89

Changing bonds at start, saddle and product (Å; atoms numbered as listed): C4–Cl6 1.85, 3.07, 3.89; N5–H16 1.01, 1.02, 1.80; Cl6–H16 2.92, 2.67, 1.32


C=C=N/C(=C\C=O)SC → C=C1N=C(SC)C=CO1 (ring closure (ring of 6))

Start (Å)
C 0.93 1.91 1.59
C 0.35 1.24 0.63
N -0.25 0.69 -0.29
C -0.13 -0.67 -0.58
C 1.04 -1.27 -0.92
C 2.34 -0.62 -1.03
O 2.62 0.50 -0.67
S -1.62 -1.58 -0.64
C -2.81 -0.41 0.02
H 0.41 2.08 2.52
H 1.93 2.26 1.44
H 1.00 -2.31 -1.22
H 3.11 -1.26 -1.49
H -2.84 0.49 -0.59
H -3.77 -0.92 -0.03
H -2.59 -0.16 1.05

Saddle point (Å), 4 kcal/mol above the start
C 1.17 1.93 1.45
C 0.66 1.15 0.53
N -0.27 0.57 -0.09
C -0.18 -0.74 -0.45
C 1.00 -1.34 -0.79
C 2.19 -0.57 -0.92
O 2.38 0.57 -0.46
S -1.67 -1.63 -0.64
C -2.88 -0.44 -0.03
H 0.54 2.23 2.27
H 2.19 2.25 1.39
H 1.00 -2.34 -1.20
H 2.99 -1.01 -1.52
H -2.87 0.46 -0.64
H -3.84 -0.94 -0.11
H -2.67 -0.19 1.01

Product (Å), -25 kcal/mol from the start
C 1.16 2.20 0.97
C 1.04 1.02 0.36
N -0.18 0.36 0.23
C -0.21 -0.78 -0.38
C 0.98 -1.41 -0.93
C 2.12 -0.74 -0.79
O 2.21 0.45 -0.16
S -1.70 -1.65 -0.57
C -2.85 -0.51 0.20
H 0.27 2.65 1.38
H 2.12 2.68 1.06
H 0.94 -2.36 -1.44
H 3.08 -1.07 -1.15
H -2.82 0.45 -0.32
H -3.83 -0.96 0.11
H -2.59 -0.36 1.24

Changing bonds at start, saddle and product (Å; atoms numbered as listed): C2–O7 2.72, 2.07, 1.40